Lowest calculated barriers found (electronic energies, gas phase; ±0.03 eV)

C[C@H](F)[C@](C)(S)N(C)C

| product | barrier (eV) | reaction energy (eV) | kind |
|---|---|---|---|
| C[C@H](F)[C@](C)([S-])[NH+](C)C | 1.41 | 0.84 | [1,3] hydrogen shift |